Retro-[2+2] cycloaddition: 10 computed examples (electronic energies, gas phase; products apart; closed-shell steps only; from a machine-learned potential)

reaction energy in kcal/mol
N[C@@H]1N[C@@H](C2CC2)O1>>N=CN.O=CC1CC1  -4.4 ± 0.6
C[C@@H](O)C[C@@H]1O[C@](C)(N)[C@H]1S>>C/C(N)=C\S.CC(O)CC=O  +11.9 ± 0.8
OC1N=CN1>>C#N.N=CO  -10.3 ± 0.4
NC1NCN1>>C=N.N=CN  -0.3 ± 0.3
CCC1(C#CNSC)CCO1>>C=C(C#CNSC)CC.C=O  +9.8 ± 0.8
C=C(C)CC1=NCC1C>>C=C(C)CC#N.C=CC  -0.6 ± 0.6
CC[C@@H](N)[C@]1(C)CCO1>>C=C(C)C(N)CC.C=O  +13.4 ± 0.6
CC[C@@]1(N)OC[C@]1(C)O>>C=C(C)O.CCC(N)=O  -11.0 ± 0.6
CO[C@@]1(C)OC[C@@]1(C)N>>C=C(C)N.COC(C)=O  -13.3 ± 0.6
CCC1(C#CNSC)CCO1>>C=C.CCC(=O)C#CNSC  +2.2 ± 0.8